Isomers, calculated energies in kcal/mol (gas phase, no zero-point energy; best shapes found; ±0.7 kcal/mol)

CNC1C=C(SC)NCO1 < CNC(C#CSC)OCN < CN[C@H]1OCN[C@H]1[C]SC < CSC1=[C-]C(OCN)[NH+]1C
0.0, 34.3, 51.7, 80.9